[R]C=CCCl with methoxide (hydrogen transfer between molecules): computed barriers against R (gas phase, no zero-point energy; relative to the pair in contact; products in contact; lowest routes found; ±0.6 kcal/mol)

R = methylthio: CS/C=C/CCl.C[O-] → CO.CS/[C-]=C/CCl

| R | barrier relative to R = H (kcal/mol) | reaction energy (kcal/mol) |
|---|---|---|
| methylsulfonyl | -8.6 | -5.2 |
| methylthio | -6.9 | -0.4 |
| ethynyl | -6.1 | -0.1 |
| acetoxy | -5.2 | -3.6 |
| propynyl | -5.1 | 1.5 |
| isopropyl | -4.6 | 3.6 |
| oxiranyl | -3.5 | 4.2 |
| methylsulfinyl | -2.5 | 0.7 |
| 4-methoxyphenyl | -2.0 | 5.3 |
| ethyl | -1.1 | 7.4 |
| H | 0.0 | 8.7 |
| aminomethyl | 2.5 | 10.6 |
(R = H: 9.0 kcal/mol)